Substituent effects on [R]COC(=O)OC with silane (addition), calculated (gas phase, electronic energies; relative to separate molecules; lowest routes found; from a machine-learned potential, ±0.7 kcal/mol)

R = ethyl: CCCOC(=O)OC.[SiH4] → CCCOC(OC)O[SiH3]

R,barrier / kcal/mol,reaction energy / kcal/mol
trimethylsilyl,38.5,-19.8
ethyl,39.4,-18.6
cyclobutyl,39.8,-19.0
carboxymethyl,39.9,-19.1
2-thienyl,40.2,-19.4
H,40.2,-18.4
acetamido,40.3,-17.6
methyl,40.4,-18.6
silyl,40.6,-19.1
cyclopropyl,40.9,-18.4
methylthio,41.0,-18.8
fluoro,41.0,-22.0
trifluoromethyl,41.6,-20.8
methoxy,41.6,-18.2
dimethylphosphino,42.4,-18.9
2-furyl,42.5,-19.1
hydroxymethyl,42.6,-19.1
trifluoromethoxy,43.3,-21.1